Isomers by computed energy, kcal/mol (gas phase, no zero-point energy; best shapes found; machine-learned potential, ±0.5 kcal/mol)

C=C1CCC(C)(F)N1N < CC(F)(CCN)C1=NC1 < C[C@@]1(F)CC[C@@]12CN2N < [CH2-]/[N+](N)=C1\CCC1(C)F
0.0, 23.3, 39.8, 58.5

---

C=C=CSC < C#CCSC < CSC1=CC1 < C[S+]1C=[C-]C1
0.0, 3.1, 17.6, 61.9